Substituent effects on [R]C#N with aniline ([4+2] cycloaddition), computed (gas phase, no zero-point energy; relative to separate molecules; lowest routes found; machine-learned potential, ±0.8 kcal/mol)

R = aminomethyl: N#CCN.Nc1ccccc1 → NCC1=N[C@H]2C=C[C@]1(N)C=C2

| R | barrier (kcal/mol) | reaction energy (kcal/mol) |
|---|---|---|
| methylsulfonyl | 37.4 | 12.2 |
| methoxycarbonyl | 39.9 | 21.4 |
| methoxy | 44.7 | 10.9 |
| aminomethyl | 47.2 | 26.2 |
| dimethylphosphino | 47.6 | 30.4 |
| H | 47.9 | 28.2 |